Computed reactant, transition state and product (electronic energies, gas phase; machine-learned potential, ±0.7 kcal/mol)

C=C(O)C#CC(C)/N=C(\C)S → C=C(O)C#CC(C)NC(C)=S ([1,3] hydrogen shift)

Start (Å)
C 3.1 -1.2 2.3
C 2.0 -1.8 1.9
O 1.8 -3.2 2.1
C 1.0 -1.2 1.2
C 0.1 -0.6 0.6
C -1.0 0.1 -0.1
C -2.1 0.5 0.9
N -0.4 1.4 -0.7
C -0.7 1.6 -1.9
C -1.5 0.7 -2.9
S 0.0 3.0 -2.7
H 3.3 -0.2 2.1
H 3.9 -1.8 2.8
H 2.5 -3.6 2.5
H -1.4 -0.5 -0.8
H -2.5 -0.3 1.4
H -1.7 1.2 1.6
H -2.9 1.0 0.3
H -1.6 1.3 -3.8
H -2.4 0.5 -2.5
H -1.0 -0.2 -3.1
H 0.6 3.5 -1.6

Saddle point (Å), 25.6 kcal/mol above the start
C 3.2 -1.0 2.3
C 2.1 -1.7 1.9
O 1.9 -3.0 2.1
C 1.1 -1.0 1.2
C 0.2 -0.5 0.6
C -1.0 0.2 -0.1
C -2.0 0.7 0.9
N -0.5 1.3 -0.9
C -0.7 1.5 -2.1
C -1.6 0.6 -3.0
S 0.0 2.9 -2.6
H 3.3 0.0 2.1
H 4.0 -1.5 2.8
H 2.6 -3.4 2.6
H -1.4 -0.6 -0.8
H -2.4 -0.2 1.5
H -1.6 1.4 1.6
H -2.8 1.1 0.4
H -1.7 1.1 -4.0
H -2.5 0.4 -2.6
H -1.1 -0.3 -3.2
H 0.2 2.5 -1.0

Product (Å), -10.2 kcal/mol from the start
C 3.3 -1.0 2.3
C 2.2 -1.6 1.9
O 1.9 -3.0 2.1
C 1.1 -1.0 1.2
C 0.2 -0.5 0.6
C -0.9 0.2 -0.1
C -2.0 0.6 0.8
N -0.4 1.3 -0.9
C -0.7 1.6 -2.2
C -1.6 0.7 -2.9
S -0.1 3.0 -2.9
H 3.4 0.1 2.1
H 4.0 -1.5 2.8
H 2.7 -3.3 2.6
H -1.3 -0.5 -0.9
H -2.4 -0.2 1.4
H -1.6 1.3 1.5
H -2.8 1.1 0.3
H -1.8 1.1 -3.9
H -2.6 0.6 -2.4
H -1.1 -0.3 -3.0
H 0.2 1.9 -0.4

Changing bonds at start, saddle and product (Å; atoms numbered as listed): S11–H22 1.34, 1.65, 2.67; N8–H22 2.50, 1.39, 1.01


C=C(CO)OCC(C)C[SiH3] → C=C(C)C[SiH3].CC(=O)CO

Start (Å)
C -1.3 -0.9 3.0
C -0.7 -1.2 1.8
C -1.3 -2.2 0.8
O -0.4 -3.3 0.5
O 0.5 -0.6 1.5
C 0.7 -0.4 0.1
C -0.1 0.8 -0.4
C 0.3 2.1 0.3
C 0.1 1.0 -1.9
Si 1.8 1.3 -2.6
H -2.2 -1.4 3.3
H -0.8 -0.2 3.6
H -2.2 -2.5 1.3
H -1.6 -1.7 -0.1
H -0.1 -3.6 1.3
H 0.6 -1.3 -0.5
H 1.8 -0.1 0.0
H -1.1 0.6 -0.2
H 0.1 1.9 1.4
H -0.3 2.9 0.0
H 1.3 2.3 0.2
H -0.3 0.1 -2.4
H -0.6 1.8 -2.3
H 2.7 0.2 -2.4
H 1.6 1.5 -4.1
H 2.3 2.6 -2.1

Saddle point (Å), 42.6 kcal/mol above the start
C -1.7 -0.3 1.6
C -1.0 -1.4 1.3
C -1.6 -2.5 0.4
O -0.6 -3.4 0.0
O 0.2 -1.6 1.6
C 1.3 -0.3 0.5
C 0.5 0.8 0.1
C 0.7 2.1 0.8
C 0.1 0.8 -1.4
Si 1.4 1.3 -2.5
H -2.7 -0.1 1.2
H -1.3 0.4 2.4
H -2.4 -3.0 0.9
H -2.0 -2.0 -0.5
H 0.2 -3.2 0.6
H 1.6 -1.1 -0.2
H 2.0 -0.2 1.4
H -0.6 0.4 0.7
H 0.9 2.0 1.8
H -0.2 2.7 0.7
H 1.5 2.7 0.3
H -0.3 -0.2 -1.7
H -0.8 1.5 -1.5
H 2.5 0.3 -2.5
H 0.9 1.3 -3.9
H 2.0 2.6 -2.2

Product (Å), -8.9 kcal/mol from the start
C -1.8 -0.3 2.2
C -1.1 -1.5 1.9
C -1.4 -2.2 0.6
O -0.5 -3.3 0.3
O -0.3 -2.0 2.7
C 1.4 -0.2 0.3
C 0.9 0.8 -0.3
C 0.8 2.2 0.3
C 0.2 0.7 -1.7
Si 1.4 1.2 -3.1
H -2.9 -0.3 2.0
H -1.6 0.0 3.3
H -2.4 -2.5 0.6
H -1.3 -1.4 -0.2
H -0.0 -3.4 1.2
H 1.4 -1.2 -0.2
H 1.9 -0.1 1.2
H -1.4 0.5 1.6
H 1.3 2.2 1.3
H -0.2 2.5 0.4
H 1.3 2.9 -0.3
H -0.0 -0.3 -1.9
H -0.7 1.3 -1.8
H 2.5 0.3 -3.2
H 0.7 1.3 -4.4
H 2.0 2.6 -2.8

Bond lengths, start to saddle to product (Å; atoms in order): O5–C6 1.43, 2.02, 3.43; C7–H18 1.10, 1.26, 2.99; C1–H18 3.50, 1.56, 1.09


CP/C(C)=N/C(C)(N)BN → C=C([N-]C(C)([NH3+])BN)PC ([1,5] hydrogen shift)

Start (Å)
C -2.1 0.8 2.3
P -2.7 0.6 0.6
C -1.3 -0.1 -0.3
C -1.6 -0.9 -1.5
N -0.1 0.3 0.1
C 1.1 -0.1 -0.5
C 1.4 -1.6 -0.4
N 1.1 0.3 -2.0
B 2.3 0.7 0.2
N 2.0 1.6 1.2
H -1.5 1.7 2.3
H -1.4 -0.0 2.6
H -2.9 0.9 3.0
H -3.4 -0.7 0.7
H -2.6 -0.6 -1.9
H -1.8 -1.9 -1.2
H -0.8 -0.9 -2.3
H 1.3 -1.9 0.6
H 2.4 -1.8 -0.8
H 0.6 -2.1 -1.0
H 1.0 1.3 -2.0
H 2.0 0.1 -2.4
H 3.4 0.5 -0.1
H 1.1 1.7 1.5
H 2.7 2.2 1.7

Saddle point (Å), 38.5 kcal/mol above the start
C -2.3 0.8 2.2
P -2.8 0.6 0.4
C -1.3 -0.2 -0.3
C -1.5 -0.9 -1.5
N -0.2 0.1 0.3
C 1.1 -0.2 -0.4
C 1.5 -1.6 -0.3
N 0.9 0.2 -1.9
B 2.3 0.8 0.2
N 2.0 1.6 1.2
H -1.6 1.7 2.3
H -1.8 -0.0 2.6
H -3.1 1.0 2.8
H -3.6 -0.5 0.6
H -2.5 -1.0 -1.8
H -0.9 -1.8 -1.7
H -0.2 -0.1 -2.1
H 1.7 -1.9 0.7
H 2.4 -1.8 -0.9
H 0.7 -2.3 -0.7
H 0.9 1.2 -2.0
H 1.5 -0.2 -2.5
H 3.4 0.7 -0.3
H 1.0 1.6 1.5
H 2.6 2.2 1.7

Product (Å), 37.9 kcal/mol from the start
C -2.4 0.4 2.3
P -2.7 0.7 0.5
C -1.3 -0.2 -0.2
C -1.5 -1.1 -1.2
N -0.1 0.3 0.2
C 1.1 -0.0 -0.4
C 1.6 -1.5 -0.3
N 0.9 0.3 -1.9
B 2.3 0.9 0.1
N 2.0 1.9 1.0
H -1.5 1.0 2.6
H -2.2 -0.6 2.5
H -3.2 0.7 2.9
H -3.7 -0.3 0.3
H -2.5 -1.3 -1.5
H -0.8 -1.8 -1.7
H -0.1 -0.1 -2.1
H 1.9 -1.6 0.8
H 2.4 -1.7 -0.9
H 0.8 -2.2 -0.5
H 0.9 1.3 -2.1
H 1.6 -0.2 -2.5
H 3.4 0.9 -0.4
H 1.0 1.8 1.4
H 2.6 2.5 1.4

Bond lengths, start to saddle to product (Å; atoms in order): C4–H17 1.08, 1.67, 1.96; N8–H17 2.31, 1.12, 1.05